Isomers by computed energy, kcal/mol (gas phase, electronic energies; best shapes found; machine-learned potential)

C/N=C(/CO)CC=C=C(C)O  0.0
C=C(CO)N(C)C1(C)OC1=C  13.5 ± 0.8
C#CC(C)(O)N(C)C(=C)CO  17.2 ± 0.8
C#C[C@@](C)(O)N(C)[C@@]1(C)CO1  23.6 ± 0.8

CCCN1CCCC1=O  0.0
C1COC2CCCN2C1  21.3 ± 0.6
CCCC1N=CCCO1  26.8 ± 0.6
C=CCN1CCCC1O  34.4 ± 0.6
[CH-]1CC[NH+]2CCCOC12  92.7 ± 0.7
[CH-]1CC2OCCC[NH+]2C1  96.4 ± 0.6

CCC#[NH+]  0.0
CC=C=[NH2+]  10.3 ± 0.3
[NH2+]=C1CC1  11.2 ± 0.3
CC1=[NH+]C1  25.8 ± 0.3

CCC1CP1  0.0
CCCC=P  3.6 ± 0.3
CC/C=C\P  4.5 ± 0.3
PCC1CC1  11.2 ± 0.3

C/N=C1/CS[C@@H]2CCC[C@@H]12  0.0
C/N=C1/CSC12CCCC2  6.0 ± 0.7
C/N=C(/CS)C1=CCCC1  7.4 ± 0.7
C=NC(CS)=C1CCCC1  10.8 ± 0.7
C/[NH+]=C(/C[S-])C1=CCCC1  18.9 ± 0.7
C=N[C@@]1(CS)[C@@H]2CCC[C@@H]21  20.9 ± 0.7
C=NC(=C=CCCC)CS  39.0 ± 0.7

C[Si](C)(C)C1CP1  0.0
C[Si](C)(C)CC=P  3.8 ± 0.5
C[Si](C)(C)/C=C/P  6.5 ± 0.5

CCC1(CC)OCN/C1=N\C  0.0
C=N/C(=N\C)C(O)(CC)CC  11.4 ± 0.8
CCC(O)(CC)C1=NCN1C  21.9 ± 0.8

O=CC1C/C1=C\Br  0.0
C=C1CC1(Br)C=O  2.1 ± 0.5
BrC12COC=C1C2  26.7 ± 0.5
BrC1OCC2=C1C2  35.9 ± 0.5

C=C(C(=O)CNN)C(C)N  0.0
C=C([C@@H](C)N)[C@]1(O)CNN1  11.4 ± 0.7
C[C@H]1N[C@]1(C)[C@]1(O)CNN1  18.9 ± 0.7
C[C@@H](N)[C@@]1(C)N2NC[C@]21O  24.4 ± 0.7

NNC#CC=C=O  0.0
N=[NH+]/[C-]=C/C=C=O  16.1 ± 0.5
NN=C=C=C[C]O  48.7 ± 0.5